Ring closure (ring of 5): 12 computed examples (electronic energies, gas phase; closed-shell steps only; machine-learned potential)

barrier in kJ/mol
- O=C(O)/C=C\C=[OH+] → OC1C=CC(=[OH+])O1: 7 ± 1
- C=C(N)N(O)C1=C=NCC1 → NC1=[N+](O)[C-]2CCN=C2C1: 9 ± 3
- NC/C=C\C=[OH+] → OC1C=CC[NH2+]1: 14 ± 2
- COC/C=C\C=[OH+] → C[O+]1CC=CC1O: 31 ± 1
- C=C/C=C\C=[OH+] → OC1C=C[CH+]C1: 56 ± 1
- C=COC#CNC → CNC1=[C-][O+]=CC1: 156 ± 2
- C#CC(=C=N)C(C)=C=N → CC1=C([NH-])C=C=C1C#[NH+]: 161 ± 3
- C=C1OCN1C#CSC → CSC1=[C-][N+]2=C(C1)OC2: 180 ± 3
- NC(=O)/C=C/C=[OH+] → [NH2+]=C1C=CC(O)O1: 228 ± 9
- O=C/C=C/C=[OH+] → OC1C=CC=[O+]1: 235 ± 8
- CC(=O)/C=C/C=[OH+] → CC1=[O+]C(O)C=C1: 236 ± 9
- O=[N+]([O-])/C=C/C=[OH+] → O=[N+]1C=CC(O)O1: 238 ± 9